Reactions found by calculation (gas phase, no zero-point energy; reactants and products apart; closed-shell steps only)

C[C@H]1CCCO[C@:1]1([Cl:2])[CH2:3]O → CC1CCCO/[C:1]1=[CH:3]\O.[ClH:2] (loss of hydrogen chloride): broken C1-Cl2, C3-H4; formed Cl2-H4; Ea = 154 ± 3 kJ/mol; energy change 82 ± 3 kJ/mol

C[C@H]1CCCO[C@:1]1([Cl:2])[CH2:3][OH:4] → C[C@H]1CCCO[C@H:1]1[CH:3]=[O:4].[ClH:2] (loss of hydrogen chloride): broken C1-Cl2, C3-H5, O4-H6; formed C1-H5, Cl2-H6; Ea = 239 ± 3 kJ/mol; energy change 68 ± 3 kJ/mol

C[C@H]1C[CH2:1][CH2:2][O:3][C@]1(Cl)CO → C[C@@H](C[CH:1]=[CH2:2])[C@@](Cl)(CO)[OH:3] (rearrangement): broken C1-H4, C2-O3; formed O3-H4; Ea = 345 ± 3 kJ/mol; energy change 55 ± 3 kJ/mol

C[C@H]1CCC[O:1][C@:2]1(Cl)[CH2:3]O → CC(CCC[OH:1])/[C:2](Cl)=[CH:3]\O (rearrangement): broken O1-C2, C3-H4; formed O1-H4; Ea = 358 ± 3 kJ/mol; energy change 94 ± 3 kJ/mol

C[C@H:1]1CCC[O:2][C@:3]1(Cl)CO → C/[C:1](CCC[OH:2])=[C:3](/Cl)CO (rearrangement): broken C1-H4, O2-C3; formed O2-H4; Ea = 366 ± 3 kJ/mol; energy change 87 ± 3 kJ/mol

CC=[C:1]=C([OH:2])[C:3](CO)=[O:4] → C/C=[C:1]1\C(=[O:2])[C:3]1(CO)[OH:4] (rearrangement): broken O2-H5; formed C1-C3, O4-H5; Ea = 168 ± 2 kJ/mol; energy change 120 ± 2 kJ/mol

C[CH:1]=C=C(O)C(CO)=[O:2] → C[C:1]#C/C(O)=C(/CO)[OH:2] ([1,5] hydrogen shift): broken C1-H3; formed O2-H3; Ea = 216 ± 2 kJ/mol; energy change 56 ± 2 kJ/mol

CC=[C:1]=C(C(=O)CO)[OH:2] → C/C=[CH:1]\C(C(=O)CO)=[O:2] ([1,3] hydrogen shift): broken O2-H3; formed C1-H3; Ea = 244 ± 2 kJ/mol; energy change -67 ± 2 kJ/mol

O=[C:3](CO)[C:2](O)=C=C[CH3:1] → O=[CH:3]CO.O[C:2]#CC=[CH2:1] (fragmentation): broken C1-H4, C2-C3; formed C3-H4; Ea = 341 ± 2 kJ/mol; energy change 185 ± 2 kJ/mol

C[CH:1]=C=C(O)C(CO)=[O:2] → C[C:1]#C/C(O)=C(\CO)[OH:2] ([1,5] hydrogen shift): broken C1-H3; formed O2-H3; Ea = 379 ± 2 kJ/mol; energy change 44 ± 2 kJ/mol

O=C(CO)C(=C=[CH:2][CH3:1])[OH:3] → O=C(CO)C(C#[CH:2])=[O:3].[CH4:1] (loss of methane): broken C1-C2, O3-H4; formed C1-H4; Ea = 388 ± 2 kJ/mol; energy change 102 ± 2 kJ/mol

C1=C([OH:1])[C@H]2O[C@@H]12.C[C@H]1[C@@H](Br)[CH:3]=[CH:2]1 → C[C@H]1[C@@H](Br)[CH2:3][C@@H:2]1[O:1]C1=C[C@@H]2O[C@H]12 (addition): broken O1-H4; formed O1-C2, H4-C3; Ea = 198 ± 4 kJ/mol; energy change -101 ± 4 kJ/mol

CNC(C)(C)[C:1]#CN[SH:2] → CNC(C)(C)[CH:1]=C=[NH+][S-:2] ([1,4] hydrogen shift): broken S2-H3; formed C1-H3; Ea = 173 ± 3 kJ/mol; energy change 14 ± 3 kJ/mol

CC(C)(C#C[NH:2]S)[NH:1]C → CC(C)(C#C[N-:2]S)[NH2+:1]C ([1,5] hydrogen shift): broken N2-H3; formed N1-H3; Ea = 194 ± 3 kJ/mol; energy change 123 ± 3 kJ/mol

C[NH:1][C:2](C)(C#CNS)[CH3:3] → C[C:2](C#CNS)=[CH2:3].C[NH2:1] (loss of methylamine): broken N1-C2, C3-H4; formed N1-H4; Ea = 293 ± 3 kJ/mol; energy change 74 ± 3 kJ/mol

BrC[C:1]1([Br:2])OC=C[CH2:3]1 → BrC[c:1]1occ[cH:3]1.[BrH:2] (loss of hydrogen bromide): broken C1-Br2, C3-H4; formed Br2-H4; Ea = 149 ± 2 kJ/mol; energy change 17 ± 2 kJ/mol

BrC[C:1]1(Br)C[CH:2]=C[O:3]1 → BrC[C@:1]1(Br)C[C@@H:2]1C=[O:3] ([1,3] shift of a group): broken C1-O3; formed C1-C2; Ea = 247 ± 9 kJ/mol; energy change 49 ± 2 kJ/mol

BrC[C:1]1([Br:2])CC=[CH:3][O:4]1 → BrC[C:1](C/C=[CH:3]\[Br:2])=[O:4] (rearrangement): broken C1-Br2, C3-O4; formed Br2-C3; Ea = 252 ± 2 kJ/mol; energy change 14 ± 2 kJ/mol

Br[C:3]1([CH2:2][Br:1])CC=C[O:4]1 → Br[C:3]1([Br:1])CC=C[O:4][CH2:2]1 (rearrangement): broken Br1-C2, C3-O4; formed Br1-C3, C2-O4; Ea = 260 ± 3 kJ/mol; energy change 12 ± 2 kJ/mol

Br[CH2:1][C:2]1([Br:3])CC=CO1 → Br[CH:1]([CH:2]1CC=CO1)[Br:3] (rearrangement): broken C1-H4, C2-Br3; formed C1-Br3, C2-H4; Ea = 303 ± 2 kJ/mol; energy change 25 ± 2 kJ/mol

Br[C:3]1([CH2:2][Br:1])OC=C[CH2:4]1 → Br[C:3]1([Br:1])OC=C[CH2:4][CH2:2]1 (rearrangement): broken Br1-C2, C3-C4; formed Br1-C3, C2-C4; Ea = 326 ± 2 kJ/mol; energy change 9 ± 2 kJ/mol

CN(N)C[C:1](CCl)([OH:2])[Br:3] → CN(N)C[C:1](CCl)=[O:2].[BrH:3] (loss of hydrogen bromide): broken C1-Br3, O2-H4; formed Br3-H4; Ea = 146 ± 3 kJ/mol; energy change 66 ± 3 kJ/mol

CN(N)[CH2:1][C:2](O)(CCl)[Br:3] → CN(N)/[CH:1]=[C:2](/O)CCl.[BrH:3] (loss of hydrogen bromide): broken C1-H4, C2-Br3; formed Br3-H4; Ea = 176 ± 3 kJ/mol; energy change 101 ± 3 kJ/mol

CN(N)C[C:1](O)([Br:2])[CH2:3]Cl → CN(N)C/[C:1](O)=[CH:3]/Cl.[BrH:2] (loss of hydrogen bromide): broken C1-Br2, C3-H4; formed Br2-H4; Ea = 194 ± 3 kJ/mol; energy change 88 ± 3 kJ/mol

OC(Br)(CCl)C[N:2]([CH3:1])[NH2:3] → OC(Br)(CCl)C[N:2]=[CH2:1].[NH3:3] (loss of ammonia): broken C1-H4, N2-N3; formed N3-H4; Ea = 328 ± 3 kJ/mol; energy change -37 ± 3 kJ/mol

CN(N)[CH2:1][C:2](Br)(CCl)[OH:3] → CN(N)[CH3:1].ClC[C:2](Br)=[O:3] (fragmentation): broken C1-C2, O3-H4; formed C1-H4; Ea = 378 ± 3 kJ/mol; energy change 67 ± 3 kJ/mol

CN(N)C[C:1](Br)([OH:2])[CH2:3]Cl → CN(N)C[C:1](Br)=[O:2].Cl[CH3:3] (loss of chloromethane): broken C1-C3, O2-H4; formed C3-H4; Ea = 460 ± 3 kJ/mol; energy change 56 ± 3 kJ/mol

C[C:1]1(CP)[NH:2][CH2:3][NH:4]1 → C[C:1](CP)=[NH:2].[CH2:3]=[NH:4] (retro-[2+2] cycloaddition): broken C1-N4, N2-C3; Ea = 208 ± 2 kJ/mol; energy change 23 ± 2 kJ/mol

CC(=[CH2:1])[CH:2](O)[S:3][CH3:4] → CC([CH3:1])=[CH:2]O.[S:3]=[CH2:4] (fragmentation): broken C2-S3, C4-H5; formed C1-H5; Ea = 175 ± 2 kJ/mol; energy change 108 ± 2 kJ/mol

C=C(C)[CH:1]([OH:2])[S:3]C → C=C(C)[CH:1]=[O:2].C[SH:3] (loss of methanethiol): broken C1-S3, O2-H4; formed S3-H4; Ea = 199 ± 2 kJ/mol; energy change 48 ± 2 kJ/mol

C=[C:1](C)[CH:2](SC)[OH:3] → C=[CH:1]C.CS[CH:2]=[O:3] (loss of propene): broken C1-C2, O3-H4; formed C1-H4; Ea = 363 ± 2 kJ/mol; energy change 40 ± 2 kJ/mol

CC(Cl)[N+:1](N)([OH:2])[BH-:3](C)CC(N)F → CC(Cl)[NH+:1](N)[B-:3](C)(CC(N)F)[OH:2] (rearrangement): broken N1-O2, B3-H4; formed N1-H4, O2-B3; Ea = 233 ± 4 kJ/mol; energy change -279 ± 4 kJ/mol

O=[C:1]=C(F)[C:2]1(Cl)N[NH:3]1 → O=[c:1]1c(F)[c:2](Cl)[nH][nH:3]1 ([1,3] shift of a group): broken C2-N3; formed C1-N3; Ea = 138 ± 2 kJ/mol; energy change -216 ± 2 kJ/mol

O=[C:1]=[C:2](F)C1(Cl)[NH:3][NH:4]1 → O=[C:1]1[C@:2]2(F)[C@@](Cl)([NH:3]2)[NH:4]1 (rearrangement): broken N3-N4; formed C1-N4, C2-N3; Ea = 156 ± 3 kJ/mol; energy change -108 ± 2 kJ/mol

O=C=C(F)[C:1]1([Cl:2])N[NH:3]1 → O=C=C(F)[C:1]1=[N:3]N1.[ClH:2] (loss of hydrogen chloride): broken C1-Cl2, N3-H4; formed Cl2-H4; Ea = 157 ± 2 kJ/mol; energy change 101 ± 2 kJ/mol

O=[C:1]=C(F)[C:2]1([Cl:3])NN1 → O=[C:1](C(F)=[C:2]1NN1)[Cl:3] ([1,3] shift of a group): broken C2-Cl3; formed C1-Cl3; Ea = 158 ± 2 kJ/mol; energy change -49 ± 2 kJ/mol

O=C=C(F)[C:1]1([Cl:2])[NH:3][NH:4]1 → O=C=C(F)[C:1]([NH:3][Cl:2])=[NH:4] (rearrangement): broken C1-Cl2, N3-N4; formed Cl2-N3; Ea = 192 ± 9 kJ/mol; energy change -69 ± 2 kJ/mol

O=[C:1]=[C:2]([F:3])[C:4]1([Cl:5])NN1 → O=[C:1]([C:2](=[C:4]1NN1)[Cl:5])[F:3] (rearrangement): broken C2-F3, C4-Cl5; formed C1-F3, C2-Cl5; Ea = 223 ± 2 kJ/mol; energy change -95 ± 2 kJ/mol

CC1(C)[NH:1][C:2]1(CS)[O:3][SiH3:4] → CC(C)([NH:1][SiH3:4])[C:2](CS)=[O:3] (rearrangement): broken N1-C2, O3-Si4; formed N1-Si4; Ea = 92 ± 3 kJ/mol; energy change -28 ± 3 kJ/mol

C[C:1]1(C)N[C:2]1(CS)O[SiH3] → C[C-:1](C)/[NH+]=[C:2](\CS)O[SiH3] (ring opening): broken C1-C2; Ea = 203 ± 3 kJ/mol; energy change 118 ± 3 kJ/mol

C[C:1]1(C)[NH:2][C:3]1(CS)[O:4][SiH3] → C[C:1](C)([C:3](CS)=[NH:2])[O:4][SiH3] (rearrangement): broken C1-N2, C3-O4; formed C1-O4; Ea = 264 ± 3 kJ/mol; energy change -52 ± 3 kJ/mol

CC1(C)[NH:1][C:2]1(CS)[O:3][SiH3] → CC1(C)[N:1]=[C:2]1CS.[SiH3][OH:3] (fragmentation): broken N1-H4, C2-O3; formed O3-H4; Ea = 266 ± 3 kJ/mol; energy change 99 ± 3 kJ/mol

C[C:1]1([CH3:2])C(CS)(O[SiH3])[NH:3]1 → C[C:1](C(CS)(O[SiH3])[NH2:3])=[CH2:2] (rearrangement): broken C1-N3, C2-H4; formed N3-H4; Ea = 289 ± 3 kJ/mol; energy change -39 ± 3 kJ/mol

C[C:1]1(C)[NH:2][C:3]1(CS)O[SiH3] → C[C:1](C)=[N:2][CH:3](CS)O[SiH3] (rearrangement): broken C1-C3, N2-H4; formed C3-H4; Ea = 348 ± 3 kJ/mol; energy change -37 ± 3 kJ/mol

CC[C:1]1([S:2]N=[S:3])C=[CH:4]C1 → CC[C:1]1=C[CH:4]([S:3]N=[S:2])C1 ([3,3] sigmatropic shift): broken C1-S2; formed S3-C4; Ea = 96 ± 9 kJ/mol; energy change -17 ± 9 kJ/mol

CC[C:1]1(SN=S)C=C[CH2:2]1 → CC/[C:1](=C/C=[CH2:2])SN=S (ring opening): broken C1-C2; Ea = 142 ± 9 kJ/mol; energy change -46 ± 9 kJ/mol

C[CH2:1][C:2]1([S:3]N=[S:4])C=CC1 → C/[CH:1]=[C:2]1/C=CC1.N(=[S:3])[SH:4] (fragmentation): broken C1-H5, C2-S3; formed S4-H5; Ea = 197 ± 9 kJ/mol; energy change 110 ± 9 kJ/mol

S=NS[C:3]1([CH2:2][CH3:1])C=[CH:4]C1 → S=NS[C:3]1=C[CH2:4]C1.[CH2:1]=[CH2:2] (loss of ethylene): broken C1-H5, C2-C3; formed C4-H5; Ea = 259 ± 9 kJ/mol; energy change 113 ± 9 kJ/mol